Easiest reactions found, calculated (gas phase, no zero-point energy; reactants and products apart; ±3 kJ/mol)

Reactions of O[C@]12C[C@H](O[C@]1(S)Cl)[C@@H]2Br
* Cl.O[C@]12C[C@H](OC1=S)[C@@H]2Br, energy change -4 kJ/mol, barrier 78 kJ/mol
* O[C@H]1C[C@@](O)(C(=S)Cl)[C@H]1Br, energy change -17 kJ/mol, barrier 178 kJ/mol
* O[C@@]12C[C@@H]1[C@@H](Br)O[C@]2(S)Cl, energy change -22 kJ/mol, barrier 228 kJ/mol
* O=C1C[C@@H](CBr)O[C@]1(S)Cl, energy change -104 kJ/mol, barrier 311 kJ/mol
* C[C@@H]1O[C@](S)(Cl)C(=O)[C@H]1Br, energy change -91 kJ/mol, barrier 320 kJ/mol
Reactions of CC#CCSS.O/C=C(\O)CCl
* C/C=C(\CSS)C(O)C(=O)CCl, energy change -175 kJ/mol, barrier 115 kJ/mol
* C/C(=C\CSS)C(O)(C=O)CCl, energy change -166 kJ/mol, barrier 118 kJ/mol